Lowest calculated barriers found (gas phase, no zero-point energy; ±1.8 kJ/mol)

C/C=C(/N)N=O
1. CC1C(=N)N1O; energy change 84 kJ/mol; Ea = 143 kJ/mol
2. CC1ON=C1N; energy change -12 kJ/mol; Ea = 168 kJ/mol
3. NC1=NOCC1; energy change -92 kJ/mol; Ea = 259 kJ/mol